Calculated barriers (gas phase, no zero-point energy; closed-shell steps only; machine-learned potential)

ClCC(=C=[CH2:1])[CH2:2][Br:3] → ClCC(C#[CH:1])=[CH2:2].[BrH:3] (loss of hydrogen bromide): broken C1–H4, C2–Br3; formed Br3–H4; Ea = 2.14 ± 0.02 eV

C=[C:1]=C(CCl)[CH2:2][Br:3] → C=[C:1](C(CCl)=[CH2:2])[Br:3] ([1,3] shift of a group): broken C2–Br3; formed C1–Br3; Ea = 2.15 ± 0.09 eV

BrCC(=C=[CH2:1])[CH2:2][Cl:3] → BrCC(C#[CH:1])=[CH2:2].[ClH:3] (loss of hydrogen chloride): broken C1–H4, C2–Cl3; formed Cl3–H4; Ea = 2.35 ± 0.02 eV

C=[C:1]=C(CCl)[CH2:2]Br → C=[CH:1]/C(CCl)=[CH:2]/Br ([1,3] hydrogen shift): broken C2–H3; formed C1–H3; Ea = 2.89 ± 0.02 eV

* * *

N#C[CH-:1]C#[CH:2] → N#C[CH:1]1[C-]=[CH:2]1 (ring closure (ring of 3)): formed C1–C2; Ea = 2.78 ± 0.02 eV

C#C[CH-:1]C#[N:2] → C#C[CH:1]1[C-]=[N:2]1 (ring closure (ring of 3)): formed C1–N2; Ea = 2.87 ± 0.02 eV

N#C[CH-:1]C#[CH:2] → N#C[CH2:1]C#[C-:2] (rearrangement): broken C2–H3; formed C1–H3; Ea = 2.96 ± 0.02 eV

C#C[CH-:1]C#[N:2] → C#C[C-:1]=C=[NH:2] (rearrangement): broken C1–H3; formed N2–H3; Ea = 3.93 ± 0.04 eV

* * *

CCC[C@H:4]([C@@H:2](N=[CH2:3])[BH2:1])[OH:5] → CCC/[CH:4]=[O+:5]\[BH2-:1]/[CH:2]=N\[CH3:3] (rearrangement): broken C2–C4, O5–H6; formed B1–O5, C3–H6; Ea = 2.07 ± 0.03 eV

* * *

CC/[C:1](F)=C(\F)[CH2:2][O:3][CH3:4] → CC[CH:1](F)C(F)=[CH2:2].[O:3]=[CH2:4] (loss of formaldehyde): broken C2–O3, C4–H5; formed C1–H5; Ea = 2.21 ± 0.03 eV

CC/[C:1](F)=C(\F)[CH2:2][O:3]C → CC[C:1](F)(C(F)=[CH2:2])[O:3]C ([1,3] shift of a group): broken C2–O3; formed C1–O3; Ea = 2.93 ± 0.03 eV

COC/C(F)=[C:2](/[CH2:1]C)[F:3] → COCC(F)=[C:2]=[CH:1]C.[FH:3] (loss of hydrogen fluoride): broken C1–H4, C2–F3; formed F3–H4; Ea = 3.39 ± 0.03 eV

CC/C(F)=[C:1](\[F:2])[CH2:3]OC → CCC(F)=[C:1]=[CH:3]OC.[FH:2] (loss of hydrogen fluoride): broken C1–F2, C3–H4; formed F2–H4; Ea = 3.45 ± 0.03 eV

C[CH2:1]/C(F)=C(\F)[CH2:2][O:3]C → C/[CH:1]=C(\F)C(F)=[CH2:2].C[OH:3] (loss of methanol): broken C1–H4, C2–O3; formed O3–H4; Ea = 3.47 ± 0.03 eV

* * *

C/C(=C/[CH2:2][OH:3])[NH2:1] → CC(C=[CH2:2])=[NH:1].[OH2:3] (loss of water): broken N1–H4, C2–O3; formed O3–H4; Ea = 1.61 ± 0.02 eV

C/C([NH2:1])=[CH:2]/C[OH:3] → CC(=[NH:1])[CH2:2]C[OH:3] (rearrangement): broken N1–H4, O3–H5; formed C2–H5, O3–H4; Ea = 2.41 ± 0.02 eV

C/C(=C/[CH2:2]O)[NH2:1] → CC(/C=[CH:2]\O)=[NH:1].[H:3][H:4] (loss of hydrogen): broken N1–H3, C2–H4; formed H3–H4; Ea = 2.63 ± 0.02 eV

N/C(=C\[CH2:2][OH:3])[CH3:1] → NC(C=[CH2:2])=[CH2:1].[OH2:3] (loss of water): broken C1–H4, C2–O3; formed O3–H4; Ea = 3.02 ± 0.02 eV

C/[C:1](N)=[CH:2]/C[OH:3] → C[C@H:1](N)[C@H:2]1C[O:3]1 (rearrangement): broken O3–H4; formed C1–H4, C2–O3; Ea = 3.49 ± 0.02 eV

C/C(N)=[CH:1]/[CH2:2][OH:3] → CC(N)=[C:1]=[CH2:2].[OH2:3] (loss of water): broken C1–H4, C2–O3; formed O3–H4; Ea = 3.61 ± 0.02 eV

* * *

CC[CH:1]([CH2:2][Cl:3])[B:4](C)S → CC[CH:1]=[CH2:2].C[B:4](S)[Cl:3] (fragmentation): broken C1–B4, C2–Cl3; formed Cl3–B4; Ea = 1.36 ± 0.02 eV

C[CH2:1][CH:2](CCl)[B:3](C)S → C/[CH:1]=[CH:2]/CCl.C[BH:3]S (fragmentation): broken C1–H4, C2–B3; formed B3–H4; Ea = 1.83 ± 0.02 eV

CC[CH:1]([CH2:2]Cl)[B:3](C)S → CC/[CH:1]=[CH:2]\Cl.C[BH:3]S (fragmentation): broken C1–B3, C2–H4; formed B3–H4; Ea = 1.99 ± 0.02 eV

CC[CH:1](B(C)S)[CH2:2][Cl:3] → CC[C:1](B(C)S)=[CH2:2].[ClH:3] (loss of hydrogen chloride): broken C1–H4, C2–Cl3; formed Cl3–H4; Ea = 2.31 ± 0.02 eV

CC[CH:1](B(C)S)[CH2:2][Cl:3] → CC[C:1](B(C)S)([CH3:2])[Cl:3] (rearrangement): broken C1–H4, C2–Cl3; formed C1–Cl3, C2–H4; Ea = 2.71 ± 0.03 eV